Computed activation energies (gas phase, no zero-point energy; relative to separate molecules; machine-learned potential, ±3 kJ/mol)

{"reactant": "C#CNSCS.N=C1[C@H](N)[C@H]1S", "reactions_kj_mol": [{"product": "N[C@@H]1[C@@H](S)[C@@]1(N)C=C=NSCS", "barrier": 75, "type": "addition"}, {"product": "C#CNSCS.N=CC(S)C=N", "barrier": 116}]}

* * *

{"reactant": "CC(O)SC(C)(C)C", "reactions_kj_mol": [{"product": "CC(C)(C)S.CC=O", "barrier": 207, "type": "loss of acetaldehyde"}, {"product": "C=CSC(C)(C)C.O", "barrier": 282, "type": "loss of water"}, {"product": "C.CC(C)(C)SC=O", "barrier": 369, "type": "loss of methane"}]}

* * *

{"reactant": "C/C=C(/[SiH3])S.CC1=C2C(=S)C12", "reactions_kj_mol": [{"product": "C[C@H]1[C@H]2C(=S)[C@@]12[C@H](C)C([SiH3])=S", "barrier": 88, "type": "addition"}]}